Isomers, calculated energies in kcal/mol (electronic energies, gas phase; best shapes found; machine-learned potential, ±0.6 kcal/mol)

isomer,energy
C/C=N/CCC(=O)OC,0
COC1CCN=C(C)O1,4
CO/C=C\CNC(C)=O,9
CO/C(C)=N\CCC=O,17
C=C1NCCC(OC)O1,19
CO/C=C/C/N=C(/C)O,23
C=C=NCCC(O)OC,36

isomer,energy
C/C=C(\Br)CC(=O)OC,0
C=C(OC)O/C(Br)=C/C,37
C=C[C@@]1(Br)O[C@]1(C)OC,39